Calculated start, saddle point and product (electronic energies, gas phase; ±0.5 kcal/mol)

BrN1S[C@@H]2NN[C@@H]21 → Br.C1=NNC=NS1 (loss of hydrogen bromide)

Start (Å)
Br 2.18 -0.69 -1.75
N 0.70 -1.29 -0.70
S -0.90 -0.97 -1.41
C -1.07 -0.24 0.25
N -0.93 1.22 0.23
N 0.54 1.07 0.33
C 0.44 -0.40 0.46
H -1.85 -0.67 0.86
H -1.23 1.59 1.13
H 0.93 1.32 -0.57
H 0.93 -0.79 1.36

Saddle point (Å), 22 kcal/mol above the start
Br 2.19 -1.02 -1.86
N 0.67 -1.27 -0.61
S -0.89 -1.01 -1.35
C -1.33 -0.24 0.15
N -1.00 1.12 0.28
N 0.40 1.01 0.48
C 0.72 -0.38 0.47
H -2.22 -0.59 0.65
H -1.39 1.51 1.13
H 0.95 1.58 -0.16
H 1.64 -0.56 1.03

Product (Å), -58 kcal/mol from the start
Br 1.01 2.82 -1.90
N 0.23 -1.86 1.20
S -1.45 -1.80 0.86
C -1.42 -0.60 -0.40
N -0.60 0.38 -0.42
N 0.26 0.45 0.70
C 0.84 -0.75 1.10
H -2.08 -0.71 -1.25
H 0.11 1.75 -1.54
H 0.93 1.19 0.53
H 1.90 -0.71 1.33

Bond lengths, start to saddle to product (Å; atoms in order): Br1–N2 1.91, 1.99, 5.67; C4–C7 1.54, 2.08, 2.73; N5–H9 1.02, 1.01, 1.91; Br1–H9 5.02, 5.31, 1.44